Calculated reactions (gas phase, electronic energies; closed-shell steps only)

Cc1ccc(CC(=N)C(=O)O)cc1
→ CC1=CCC2(C=C1)CC(=N)C(=O)O2: barrier 3.02 ± 0.04 eV
→ Cc1ccc(C[C]NC(=O)O)cc1: barrier 3.16 ± 0.04 eV
→ CC1=C[C@H]2OC(=O)C(=N)C[C@@H]2C=C1: barrier 3.55 ± 0.04 eV
→ Cc1ccc(C)cc1.N#CC(=O)O: barrier 4.42 ± 0.04 eV
COC(=O)C(=N)CB(O)O
→ C=C(N)C(=O)OC.O=BO: barrier 1.24 ± 0.03 eV
→ C=C(NB(O)O)C(=O)OC: barrier 1.54 ± 0.03 eV
→ COC1(O)OB(O)CC1=N: barrier 2.30 ± 0.03 eV
→ CO.N#CCB(O)O.[C-]#[O+]: barrier 3.06 ± 0.03 eV
→ CB(O)O.COC(=O)C#N: barrier 4.49 ± 0.03 eV
N=C(CN)CCC(=O)O
→ NCC1(N)CCC(=O)O1: barrier 1.42 ± 0.03 eV
→ NCC1=NC(O)(O)CC1: barrier 2.31 ± 0.03 eV
→ NC1(CCC(=O)O)CN1: barrier 2.70 ± 0.03 eV
→ N/C=C(/N)CCC(=O)O: barrier 2.91 ± 0.03 eV
→ N=CCCC(=O)OCN: barrier 3.36 ± 0.03 eV
→ CCC(=N)CNC(=O)O: barrier 3.62 ± 0.03 eV
→ N=C(CN)CC=C=O.O: barrier 3.77 ± 0.03 eV
→ CCC(=O)O.N#CCN: barrier 4.46 ± 0.03 eV
CC#CCC(=N)P(C)C
→ CC#C/C=C(/N)P(C)C: barrier 2.66 ± 0.03 eV
→ Cc1ccc(P(C)C)[nH]1: barrier 3.09 ± 0.03 eV
→ CC#CC.CP(C)C#N: barrier 4.08 ± 0.03 eV
CC=N
→ C=CN: barrier 2.96 ± 0.01 eV
→ C.[C-]#[NH+]: barrier 3.87 ± 0.01 eV
→ C=C=N.[H][H]: barrier 4.41 ± 0.01 eV
→ C.C#N: barrier 4.45 ± 0.01 eV
→ CC#N.[H][H]: barrier 4.51 ± 0.09 eV
CN(C)C(=N)Cc1ccc(F)cc1
→ CN(C)C#N.Cc1ccc(F)cc1: barrier 4.49 ± 0.04 eV
CC(=O)C(=N)CC1CCC1
→ CC(=O)/C(N)=C/C1CCC1: barrier 3.18 ± 0.03 eV
→ C[C@]1(O)C(=N)C[C@@H]2CC[C@@H]21: barrier 3.83 ± 0.09 eV
CC(=N)CF
→ C=C(N)CF: barrier 2.93 ± 0.02 eV
→ CC1=NC1.F: barrier 3.26 ± 0.02 eV
→ CC1(F)CN1: barrier 3.49 ± 0.02 eV
→ CC#N.CF: barrier 3.76 ± 0.02 eV
→ C/C(N)=C\F: barrier 3.79 ± 0.02 eV
→ C=C(C)NF: barrier 3.85 ± 0.02 eV
→ F.N=C1CC1: barrier 4.03 ± 0.09 eV
→ C.N#CCF: barrier 4.73 ± 0.09 eV
N=C(CCl)COc1ccccc1
→ C=C(CCl)NC1C=CC=CC1=O: barrier 2.13 ± 0.04 eV
→ COc1ccccc1.N#CCCl: barrier 4.24 ± 0.04 eV
→ N=C(C=O)CCl.c1ccccc1: barrier 4.48 ± 0.04 eV
C=CC(=N)CCCl
→ C=CC(=N)C=C.Cl: barrier 2.65 ± 0.02 eV
→ C=C[C@]1(N)C[C@@H]1Cl: barrier 2.68 ± 0.09 eV
→ C=C/C(N)=C\CCl: barrier 2.84 ± 0.02 eV
→ C=C/C(N)=C/CCl: barrier 2.90 ± 0.02 eV
→ C=C=C(N)CCCl: barrier 2.99 ± 0.02 eV
→ C=CCl.CC=C=N: barrier 3.00 ± 0.02 eV
→ CC1N=C1CCCl: barrier 3.20 ± 0.09 eV
→ C[C@H]1C(=N)C[C@H]1Cl: barrier 4.09 ± 0.02 eV
→ N=C1CCC(Cl)C1: barrier 4.34 ± 0.02 eV
→ C=CC#N.CCCl: barrier 4.46 ± 0.02 eV
CC(=N)Oc1ccccc1
→ CC#N.O=C1C=CC=CC1: barrier 1.95 ± 0.03 eV
→ C=C=N.O=C1C=CC=CC1: barrier 3.46 ± 0.03 eV
→ C.N#COc1ccccc1: barrier 4.65 ± 0.03 eV
CS(=O)C(=N)CCF
→ C=S.NC(=O)CCF: barrier 2.06 ± 0.02 eV
→ [CH2-][S+](O)C(=N)CCF: barrier 2.43 ± 0.02 eV
→ C=CC(=N)S(C)=O.F: barrier 2.95 ± 0.02 eV
→ C=CF.CSO.[C-]#[NH+]: barrier 4.07 ± 0.02 eV
→ CCF.CS(=O)C#N: barrier 4.52 ± 0.03 eV